Loss of acetone, calculated barrier and reaction energy (electronic energies, gas phase; products apart; closed-shell steps only; ±2 kJ/mol)

(barrier, reaction energy; kJ/mol)
COCNC(C)(C)O>>CC(C)=O.COCN  176  35
C=C(C)O/C(C)=C/F>>C=C=CF.CC(C)=O  255  88
C=C(C)O/C(C)=C/F>>CC#CF.CC(C)=O  301  130
CCNCC(C)(C)O>>CC(C)=O.CCNC  378  60
CC(=O)C[C@@H](O)[C@H](O)C=O>>CC(C)=O.O=CC(O)C=O  401  82